Lowest calculated barriers found (gas phase, no zero-point energy; relative to separate molecules; closed-shell steps only; from a machine-learned potential)

reaction, barrier, reaction energy (kcal/mol)
C1CC(C2CS2)C1.C=CC(=C)C>>C/C=C(/C)C[C@H]1S[C@@H]1C1CCC1  56.0 ± 2.2  -22.8 ± 0.8
C1CC(C2CS2)C1.C=CC(=C)C>>C/C=C(/C)C[C@@H]1C[C@H]([C@H]2CS2)C1  59.6 ± 2.2  -22.9 ± 0.8
C1CC(C2CS2)C1.C=CC(=C)C>>C=C[C@H](C)C[C@]1(C2CCC2)CS1  86.1 ± 0.9  -17.6 ± 0.8
Br.BrC1CS1>>SCC(Br)Br  37.7 ± 0.4  -16.8 ± 0.4
Br.BrC1CS1>>SC(Br)CBr  42.1 ± 0.4  -18.8 ± 0.4